Calculated relative energies of isomers, kcal/mol (gas phase, no zero-point energy; best shapes found; machine-learned potential, ±0.6 kcal/mol)

CC(=S)NC1=NCCC1  0.0
CCCS/C(C)=N\C#N  14.1
CCCN=C=NC(C)=S  23.1
CCC/N=C1/N=C(C)S1  24.2
C=C(S)N=C=NCCC  33.1
CCC1N=C1/N=C(/C)S  45.7